Lowest calculated barriers found (electronic energies, gas phase; products apart; closed-shell steps only)

Reactions of NCC(CCF)[N+](=O)[O-]

| product | reaction energy (kJ/mol) | barrier (kJ/mol) |
|---|---|---|
| C=N.[O-]/[N+](O)=C\CCF | 146 ± 3 | 189 ± 3 |
| C=N.[O-]/[N+](O)=C/CCF | 157 ± 3 | 205 ± 3 |
| NC/C=C\CF.O=NO | 93 ± 3 | 222 ± 3 |
| NCC(CCF)ON=O | 1 ± 3 | 266 ± 3 |
| NC/C(CCF)=[N+](\[O-])O | 47 ± 3 | 286 ± 3 |
| NC/C(CCF)=[N+](/[O-])O | 45 ± 3 | 286 ± 3 |

Reactions of NCC(COC(F)(F)F)c1ccc(N)cc1

| product | reaction energy (kJ/mol) | barrier (kJ/mol) |
|---|---|---|
| C=N.NC1=CC/C(=C\COC(F)(F)F)C=C1 | 226 ± 5 | 295 ± 5 |
| N=C1C=CC(C(CN)COC(F)(F)F)=CC1 | 117 ± 5 | 341 ± 5 |

Reactions of C=C(C)CC(CN)S(C)=O

| product | reaction energy (kJ/mol) | barrier (kJ/mol) |
|---|---|---|
| C=C(C)/C=C/CN.CSO | 63 ± 3 | 156 ± 3 |
| C=C(C)C[C-](CN)[S+](C)O | 113 ± 3 | 232 ± 3 |
| C=C(C)C[CH-][S+](C)O.C=N | 209 ± 3 | 261 ± 3 |
| C[S+]1OC(C)(C)C[C-]1CN | 101 ± 3 | 315 ± 3 |
| CC1CC(CN)(S(C)=O)C1 | 3 ± 3 | 330 ± 9 |
| C=C(C)CO[S+](C)[CH-]CN | 154 ± 3 | 372 ± 3 |

Reactions of CC(CN)c1cccs1

| product | reaction energy (kJ/mol) | barrier (kJ/mol) |
|---|---|---|
| C/C=C1\CC=CS1.C=N | 177 ± 3 | 253 ± 3 |
| C/C=C1/CC=CS1.C=N | 175 ± 3 | 254 ± 3 |
| C=C(C)c1cccs1.N | 46 ± 3 | 295 ± 3 |
| C/C=C1\C=CCS1.C=N | 164 ± 3 | 313 ± 3 |
| C[C@@H]1[C@H](N)[C@]12C=CCS2 | 119 ± 3 | 361 ± 3 |
| NC[C@@H]1C[C@@]12C=CCS2 | 120 ± 3 | 378 ± 3 |
| CC(C=C=CC=S)CN | 199 ± 3 | 422 ± 3 |
| C=N.CCc1cccs1 | 99 ± 3 | 433 ± 3 |

Reactions of C=CC(CN)COC

| product | reaction energy (kJ/mol) | barrier (kJ/mol) |
|---|---|---|
| C/C=C/COC.C=N | 89 ± 2 | 211 ± 2 |
| C[C@@H]1COC[C@H]1CN | -84 ± 2 | 293 ± 9 |
| COC[C@@H]1CN[C@H]1C | 23 ± 2 | 313 ± 2 |
| C=CC(C)CN.C=O | 35 ± 2 | 376 ± 9 |
| C/C=C\C(CN)CO | -45 ± 2 | 456 ± 3 |

Reactions of NCC(CN)Cc1ccco1

| product | reaction energy (kJ/mol) | barrier (kJ/mol) |
|---|---|---|
| NC[C@@H]1CN[C@@]2(CC=CO2)C1 | 0 ± 3 | 263 ± 3 |
| NC[C-](C[NH3+])Cc1ccco1 | 251 ± 3 | 279 ± 3 |
| NC[C@@H]1CN[C@]2(CC=CO2)C1 | 1 ± 3 | 330 ± 3 |
| NCC(C=C=C/C=C\O)CN | 146 ± 3 | 348 ± 3 |
| NCC(CN)CC=C=CC=O | 126 ± 3 | 372 ± 3 |
| C#CCC(=O)CC(CN)CN | 118 ± 3 | 418 ± 3 |
| C=N.NCCCc1ccco1 | 93 ± 3 | 439 ± 3 |